Computed reactant, transition state and product (gas phase, electronic energies; ±3 kJ/mol)

CCCC(N)(F)SCC → CCCC(=N)SCC.F (loss of hydrogen fluoride)

23
reactant, positions in Å
C -0.524 3.484 0.907
C -0.609 1.973 0.749
C 0.708 1.399 0.248
C 0.775 -0.117 0.203
N 0.661 -0.683 1.500
F 2.045 -0.433 -0.342
S -0.476 -0.749 -0.939
C -0.120 -2.522 -0.872
C -0.744 -3.188 -2.088
H 0.246 3.757 1.630
H -1.470 3.899 1.251
H -0.272 3.964 -0.040
H -1.409 1.718 0.053
H -0.863 1.507 1.700
H 1.527 1.723 0.897
H 0.934 1.768 -0.753
H 1.431 -0.369 2.077
H 0.683 -1.692 1.467
H -0.533 -2.943 0.044
H 0.962 -2.652 -0.872
H -0.289 -2.816 -3.003
H -0.599 -4.267 -2.042
H -1.815 -2.992 -2.135

23
transition state, 148 kJ/mol above the reactant
C -0.616 3.529 0.885
C -0.747 2.018 0.767
C 0.575 1.393 0.304
C 0.490 -0.097 0.282
N 0.894 -0.787 1.340
F 2.698 -0.105 -0.000
S -0.447 -0.762 -0.983
C -0.168 -2.540 -0.798
C -0.718 -3.240 -2.031
H 0.150 3.795 1.613
H -1.555 3.980 1.201
H -0.334 3.969 -0.072
H -1.542 1.767 0.062
H -1.030 1.589 1.730
H 1.388 1.658 0.976
H 0.844 1.745 -0.689
H 1.908 -0.506 1.394
H 0.781 -1.787 1.282
H -0.668 -2.898 0.101
H 0.909 -2.682 -0.711
H -0.225 -2.883 -2.932
H -0.545 -4.311 -1.948
H -1.789 -3.075 -2.133

23
product, -24 kJ/mol relative to the reactant
C -0.471 3.446 0.835
C -0.552 1.930 0.745
C 0.668 1.353 0.025
C 0.628 -0.148 -0.018
N 1.226 -0.828 0.882
F 2.465 0.456 2.793
S -0.332 -0.781 -1.345
C -0.285 -2.558 -1.040
C -1.145 -3.259 -2.081
H 0.408 3.752 1.401
H -1.350 3.857 1.328
H -0.403 3.891 -0.158
H -1.460 1.630 0.220
H -0.600 1.498 1.747
H 1.576 1.644 0.553
H 0.718 1.749 -0.992
H 2.034 -0.063 2.120
H 1.118 -1.832 0.786
H -0.663 -2.752 -0.036
H 0.748 -2.899 -1.103
H -0.782 -3.058 -3.088
H -1.119 -4.334 -1.917
H -2.180 -2.927 -2.017

Bond lengths, start to saddle to product (Å; atoms in order): C4–F6 1.42, 2.23, 3.41; N5–H17 1.01, 1.05, 1.66; F6–H17 2.50, 1.65, 0.95